Computed reactions, easiest found (gas phase, electronic energies; reactants and products apart; closed-shell steps only; ±0.5 kcal/mol)

# COC(F)CCS
- CO/C=C\CS.F: Ea = 55.7 kcal/mol   ΔE = 20.7 kcal/mol  (loss of hydrogen fluoride)
- CO/C=C/CS.F: Ea = 56.4 kcal/mol   ΔE = 19.1 kcal/mol  (loss of hydrogen fluoride)
- C=CC(F)OC.S: Ea = 75.6 kcal/mol   ΔE = 23.7 kcal/mol  (loss of hydrogen sulfide)
- CF.O=CCCS: Ea = 82.7 kcal/mol   ΔE = 14.8 kcal/mol  (loss of fluoromethane)

---

# C=C/C=C\C1CC1.CO
- COC/C=C\CC1CC1: Ea = 55.3 kcal/mol   ΔE = -11.4 kcal/mol  (addition)

---

# C=C/C=C/C1CO1.Oc1ccccc1
- C=CC[C@H](Oc1ccccc1)[C@H]1CO1: Ea = 55.1 kcal/mol   ΔE = -9.2 kcal/mol  (addition)
- C(=C\C1CO1)/CCOc1ccccc1: Ea = 58.8 kcal/mol   ΔE = -10.6 kcal/mol  (addition)